Lowest calculated barriers found (electronic energies, gas phase; products apart; closed-shell steps only; ±1.1 kcal/mol)

# O=C(/C=C/CCl)OCc1ccc(Cl)cc1
* C=C=CC(=O)OCc1ccc(Cl)cc1.Cl, activation energy 78.4 kcal/mol   reaction energy 30.3 kcal/mol  (loss of hydrogen chloride)